Loss of ethane, calculated reaction energy and barrier (electronic energies, gas phase; products apart; closed-shell steps only; from a machine-learned potential)

reaction energy, barrier in kcal/mol
CC[SiH2]/C=C\N | CC.N=CC=[SiH2] | 45.6 ± 0.4 | 60.1 ± 0.4
CCP1CCN=C1OC | CC.COC1=PCC=N1 | 21.5 ± 0.6 | 68.7 ± 0.7
C=C(CCN)C(C)(O)CC | C=C(CCN)C(C)=O.CC | 5.6 ± 0.7 | 87.1 ± 0.7
BCC(C)(CC)C(=O)CCl | B/C=C(\C)C(=O)CCl.CC | 19.4 ± 0.7 | 88.6 ± 0.7
CCC#CC(O)CC | CC.CCC#CC=O | 14.8 ± 0.3 | 92.5 ± 0.3
CC[C@]1(N)C[C@@H](NC)O[C@H]1F | CC.CN[C@@H]1CC(=N)[C@H](F)O1 | 21.7 ± 0.8 | 106.8 ± 0.8
CC[C@H](N)S[C@H](C)SO | CC.CC(SO)SC=N | 18.2 ± 0.6 | 108.5 ± 0.6
C=C[C@](O)(NC)[C@@H](N)CC | C=CC(O)(C=N)NC.CC | 23.1 ± 0.7 | 112.7 ± 0.7